Calculated barriers (gas phase, electronic energies; relative to separate molecules; ±4 kJ/mol)

reaction, barrier (kJ/mol)
CC#CC1=NC1.COCC1C=C1>>C=C=C(C1=NC1)[C@@H]1C[C@H]1COC  97
CC#CC1=NC1.COCC1C=C1>>COC[C@@H]1[C@H]2CN=C=C=C(C)[C@H]21  101